Calculated reaction path (gas phase, no zero-point energy; machine-learned potential, ±1.1 kcal/mol)

O=[N+]([O-])C1CN1c1ccc(C(F)(F)F)cc1 → O=NOC/C=N\c1ccc(C(F)(F)F)cc1

23
reactant, positions in Å
C -1.86 -0.26 2.37
N -0.45 -0.17 2.05
C -0.99 -1.47 2.35
C 0.00 0.19 0.76
C 1.07 -0.51 0.19
C 1.57 -0.11 -1.04
C 1.02 0.99 -1.69
C 1.59 1.41 -3.01
F 2.81 1.96 -2.86
F 0.83 2.32 -3.63
F 1.74 0.38 -3.84
C -0.04 1.69 -1.12
C -0.55 1.29 0.11
N -1.22 -2.42 1.24
O -0.84 -3.57 1.44
O -1.73 -2.00 0.22
H -2.15 0.16 3.33
H -2.57 -0.19 1.56
H -0.62 -1.99 3.22
H 1.49 -1.36 0.70
H 2.38 -0.65 -1.49
H -0.46 2.54 -1.63
H -1.37 1.82 0.56

23
transition state, 57 kcal/mol above the reactant
C -2.31 -0.74 1.69
N -0.19 -0.16 2.20
C -1.10 -1.15 2.34
C 0.18 0.25 0.90
C 0.97 -0.60 0.12
C 1.44 -0.17 -1.12
C 1.10 1.10 -1.59
C 1.62 1.56 -2.91
F 2.84 2.10 -2.80
F 0.83 2.49 -3.46
F 1.72 0.56 -3.79
C 0.31 1.94 -0.81
C -0.13 1.52 0.44
N -1.08 -2.69 1.43
O -0.27 -3.57 1.27
O -2.24 -2.71 0.94
H -3.21 -0.56 2.26
H -2.23 -0.28 0.72
H -1.18 -1.54 3.35
H 1.24 -1.58 0.49
H 2.06 -0.82 -1.72
H 0.04 2.92 -1.18
H -0.74 2.17 1.05

23
product, -13 kcal/mol relative to the reactant
C -1.91 -1.56 1.26
N -0.19 -0.06 2.25
C -1.10 -0.94 2.37
C 0.18 0.42 0.98
C 1.00 -0.34 0.15
C 1.41 0.16 -1.07
C 1.02 1.44 -1.47
C 1.51 1.99 -2.77
F 2.72 2.56 -2.65
F 0.69 2.94 -3.25
F 1.61 1.04 -3.71
C 0.21 2.21 -0.63
C -0.20 1.70 0.59
N -0.92 -3.65 1.04
O -1.01 -4.79 1.24
O -2.09 -2.96 1.51
H -2.92 -1.15 1.27
H -1.47 -1.40 0.28
H -1.33 -1.30 3.37
H 1.30 -1.33 0.46
H 2.04 -0.43 -1.72
H -0.09 3.20 -0.94
H -0.81 2.30 1.25

Bond lengths, start to saddle to product (Å; atoms in order): C1–N2 1.45, 2.26, 2.49; C3–N14 1.48, 1.79, 3.02; C1–O16 2.78, 2.11, 1.43